Computed reactions and their energies (gas phase, electronic energies; products apart; closed-shell steps only; ±0.6 kcal/mol)

**CC1=C(C(F)=S)CCO1**
1. CC12OCCC1=C(F)S2; reaction energy 30.1 kcal/mol  (ring closure (ring of 4))
2. C=C1OCCC1=C=S.F; reaction energy 29.7 kcal/mol  (loss of hydrogen fluoride)
3. CC1=C([C]SF)CCO1; reaction energy 30.5 kcal/mol  ([1,2] shift of a group)
4. C/C=C(\C(C)=O)C(F)=S; reaction energy 6.4 kcal/mol
5. CC(=O)C1(C(F)=S)CC1; reaction energy 11.7 kcal/mol  ([1,3] shift of a group)

---

**C=C(CC)C(C)NC**
1. C/C=C(\C)CC.C=N; reaction energy 16.1 kcal/mol
2. C=CC(=C)CC.CN; reaction energy 17.2 kcal/mol  (loss of methylamine)
3. CC[C@]1(C)[C@@H](C)N1C; reaction energy 8.1 kcal/mol
4. C/C=N/C.C=CCC; reaction energy 17.6 kcal/mol
5. C/C=N\C.C=CCC; reaction energy 21.1 kcal/mol

---

**C[BH2-][O+](C)COCP(C)C**
1. CBOC.COCP(C)C; reaction energy -29.2 kcal/mol
2. C.CBOCOCP(C)C; reaction energy -41.2 kcal/mol  (loss of methane)

---

**CSN=C(C)C**
1. C=S.CC(C)=N; reaction energy 21.5 kcal/mol
2. C=C(C)NSC; reaction energy 8.1 kcal/mol  ([1,3] hydrogen shift)